CC(C)(C)C=N with 6 partners: lowest computed barriers found (electronic energies, gas phase; reactants and products apart; closed-shell steps only)

barrier and reaction energy in kcal/mol
methanethiol → CSC(N)C(C)(C)C   28.1 ± 0.6   -17.2 ± 0.6
hydrogen fluoride → CC(C)(C)C(N)F   29.0 ± 0.5   -16.5 ± 0.5
1-methoxybutadiene → COC/C=C\CC(=N)C(C)(C)C   44.9 ± 2.2   -17.1 ± 0.8
2-methoxybutadiene → C=C=C(CC(N)C(C)(C)C)OC   46.1 ± 0.8   -1.4 ± 0.8
hydrogen cyanide → CC(C)(C)/C=N/C=N   50.0 ± 0.6   -10.9 ± 0.6
trimethylphosphine → C.CP(C)C(=N)C(C)(C)C   106.5 ± 0.7   -0.8 ± 0.7